Loss of formaldehyde, calculated barrier and reaction energy (gas phase, no zero-point energy; products apart, ions in contact; closed-shell steps only)

barrier, reaction energy in kJ/mol
- C[C@@](O)(F)[C@H](O)C=O → C=O.CC(O)(F)C=O: 468 ± 2, +103 ± 2
- COC[O+](C)CC=O → C=O.COC/C=[O+]\C: 236 ± 1, +25 ± 1
- OCC1C=CCO1 → C1=CCOC1.C=O: 409 ± 1, +98 ± 1
- C#CSCOC → C=O.CC=C=S: 328 ± 2, -29 ± 2
- C=C1CCOC(OC)C1=O → C=C1CCOC=C1O.C=O: 232 ± 2, +89 ± 2
- CON=C=S → C=O.N#CS: 119 ± 1, -109 ± 2
- C1CN2OCC2N1 → C=N[CH-][NH+]=C.C=O: 262 ± 4, +73 ± 2
- CCO/C(=C/S)OCO → C=O.CCOC(=O)CS: 89 ± 3, -49 ± 3
- COC1(F)CCC(N)=C=N1 → C=O.NC1=CN=C(F)CC1: 158 ± 3, -102 ± 3
- NOC1=C(CCO)CO1 → C=C1COC1ON.C=O: 228 ± 3, +73 ± 3
- C[BH2-]N(C#[O+])CCO → C=O.C[BH2-]N(C)C#[O+]: 418 ± 2, +93 ± 2
- CCCN=C=C(Br)CO → C=O.CCCNC#CBr: 209 ± 3, +164 ± 3